Calculated relative energies of isomers, kcal/mol (gas phase, electronic energies; best shapes found; ±0.7 kcal/mol)

| isomer | energy |
|---|---|
| CCC1C=NN=C1SCF | 0 |
| CCC1=C(SCF)N=NC1 | 4 |
| CCC1C=C(SCF)N=N1 | 6 |
| CCC1=CN=NC1SCF | 6 |
| CCC1(SCF)C=CN=N1 | 7 |

| isomer | energy |
|---|---|
| C#CC1=CCC(C(=O)O)CO1 | 0 |
| C=CC=C=CC(C=O)C(=O)O | 6 |
| C#CC(C=C)O/C=C/C(=O)O | 24 |